Hydrogen transfer between molecules: 5 computed examples (gas phase, no zero-point energy; relative to the pair in contact; products in contact; ±0.8 kcal/mol)

reaction energy, barrier in kcal/mol
C=[N+]([O-])[O-].N=C=NCCCO → C=[N+]([O-])O.[N-]=C=NCCCO: -1, 5
C=[N+]([O-])[O-].CC(=O)C1=CCC1 → C/C([O-])=C1/C=CC1.C[N+](=O)[O-]: 7, 28
F.[CH2-]C#CCl → C=C=CCl.[F-]: 17, 25
C=[N+]([O-])[O-].CC(=O)C1=CCC1 → C/C([O-])=C1/C=CC1.C=[N+]([O-])O: 18, 26
C=[N+]([O-])[O-].CC(=O)Cl → C=C([O-])Cl.C=[N+]([O-])O: 3, 7